Isomers by computed energy, kcal/mol (gas phase, no zero-point energy; best shapes found; ±0.7 kcal/mol)

C=CC[C@@H]1CC(=O)N[C@H]1O < CC1CC(CC(N)=O)=CO1 < C=CCC(C=O)CC(N)=O < N=C1CC(C=O)CCCO1 < C=CC[C@@H]1CC(=N)O[C@H]1O < C=CC[C@@H]1CC(=N)O[C@@H]1O < C=CCC(C=O)CC(=N)O < NC1=CC(C=O)CCCO1 < C=CCC1=COC(N)(O)C1
0.0, 1.0, 6.5, 13.3, 14.9, 15.8, 20.0, 21.8, 23.6